Calculated barriers (gas phase, electronic energies; ±0.6 kcal/mol)

C=CC(F)/C(C)=N/CO

| product | barrier (kcal/mol) | kind |
|---|---|---|
| C=CC(F)C(C)=N.C=O | 45.7 | loss of formaldehyde |
| C=CC(F)C(=C)N=C.O | 67.3 | loss of water |